Calculated reactions and barriers (gas phase, no zero-point energy; reactants and products apart; closed-shell steps only)

C[CH:1]1C(=[C:2]=N)OCO[N:3]1[CH3:4]>>C/[CH:1]=C(/OCO[N:3]=[CH2:4])[CH:2]=N
broken C1–N3, C4–H5; formed C2–H5
ΔE = -28 ± 3 kJ/mol, barrier 217 ± 3 kJ/mol

C[CH:1]1C(=[C:2]=N)OCO[N:3]1[CH3:4]>>C/[CH:1]=C(\OCO[N:3]=[CH2:4])[CH:2]=N
broken C1–N3, C4–H5; formed C2–H5
ΔE = -40 ± 3 kJ/mol, barrier 219 ± 3 kJ/mol

CC1C(=C=N)OC[O:1][N:2]1[CH3:3]>>CC(C(=C=N)OC[OH:1])[N:2]=[CH2:3]
broken O1–N2, C3–H4; formed O1–H4
ΔE = -86 ± 3 kJ/mol, barrier 242 ± 3 kJ/mol

CN1OCO[C:2](=[C:3]=N)C1[CH3:1]>>CN1OCO[C@@:2]2([CH:3]=N)[C@@H]1[CH2:1]2
broken C1–H4; formed C1–C2, C3–H4
ΔE = -9 ± 3 kJ/mol, barrier 247 ± 9 kJ/mol

CN1OCOC(=C=[NH:2])C1[CH3:1]>>CN1OCOC2=[C-][NH2+:2][CH2:1]C21
broken C1–H3; formed C1–N2, N2–H3
ΔE = 146 ± 3 kJ/mol, barrier 270 ± 9 kJ/mol

CC1N(C)OCO[C:1]1=[C:2]=[NH:3]>>C[C@@H]1N(C)OCO[C@:1]12[CH:2]=[N:3]2
broken N3–H4; formed C1–N3, C2–H4
ΔE = 30 ± 3 kJ/mol, barrier 300 ± 3 kJ/mol


CC(Cl)N(N)[OH:3].CC(S)[CH:1]=[S:2]>>C[C@@H](Cl)N(N)[O:3][C@@H:1]([C@@H](C)S)[SH:2]
broken O3–H4; formed C1–O3, S2–H4
ΔE = -69 ± 3 kJ/mol, barrier 141 ± 3 kJ/mol

CC(Cl)N(N)[OH:3].CC(S)[CH:1]=[S:2]>>C[C@@H](Cl)N(N)[O:3][S:2][CH2:1][C@@H](C)S
broken O3–H4; formed C1–H4, S2–O3
ΔE = -35 ± 3 kJ/mol, barrier 217 ± 3 kJ/mol


C#C[c:1]1nc(O)[cH:2]o1.C1N=NC2[CH:3]=[C:4]12>>C#C[C@:1]12N=C(O)[C@H:2](O1)[C@@H:3]1[C@H]3N=NC[C@@:4]321
formed C1–C4, C2–C3
ΔE = -238 ± 4 kJ/mol, barrier 22 ± 4 kJ/mol

C1N=NC2[CH:3]=[C:4]12.Oc1coc(C#[CH:1])[n:2]1>>OC1=COC2=C=[CH:1][C@@:4]34CN=N[C@@H]3[C@H:3]4[N:2]21
formed C1–C4, N2–C3
ΔE = -162 ± 4 kJ/mol, barrier 64 ± 4 kJ/mol

C1=C2C1[N:4]=N[CH2:3]2.Oc1coc([C:2]#[CH:1])n1>>Oc1coc([C:2](=[CH2:1])[N:4]2N=[CH:3]C3=CC32)n1
broken C3–H5; formed C1–H5, C2–N4
ΔE = -177 ± 4 kJ/mol, barrier 185 ± 4 kJ/mol


C/C(=[CH:1]\C)[O:2][S:3][CH3:4]>>CC([CH2:1]C)=[O:2].[S:3]=[CH2:4]
broken O2–S3, C4–H5; formed C1–H5
ΔE = -14 ± 2 kJ/mol, barrier 128 ± 2 kJ/mol

C/C=C(\C)[O:1][S:2][CH3:3]>>C/C=C(\C)[OH:1].[S:2]=[CH2:3]
broken O1–S2, C3–H4; formed O1–H4
ΔE = 35 ± 2 kJ/mol, barrier 227 ± 2 kJ/mol


N[C@@:1]([C@]1(O)CCO1)([SH:2])[Cl:3]>>N[C:1](C1(O)CCO1)=[S:2].[ClH:3]
broken C1–Cl3, S2–H4; formed Cl3–H4
ΔE = 4 ± 3 kJ/mol, barrier 104 ± 3 kJ/mol

O[C@@]1([C@@:2](S)([NH2:1])[Cl:3])CCO1>>OC1([C:2](S)=[NH:1])CCO1.[ClH:3]
broken N1–H4, C2–Cl3; formed Cl3–H4
ΔE = 54 ± 3 kJ/mol, barrier 108 ± 3 kJ/mol

O[C@@]1([C@](Cl)([NH2:1])[SH:2])CCO1>>O[C@@]1([C@](Cl)([NH3+:1])[S-:2])CCO1
broken S2–H3; formed N1–H3
ΔE = 78 ± 3 kJ/mol, barrier 140 ± 3 kJ/mol

N[C@@:1](S)([Cl:2])[C@@:3]1([OH:4])OC[CH2:5]1>>N[C:1]1(S)[C:3](=[O:4])OC[CH2:5]1.[ClH:2]
broken C1–Cl2, C3–C5, O4–H6; formed C1–C5, Cl2–H6
ΔE = -74 ± 3 kJ/mol, barrier 163 ± 3 kJ/mol

N[C@@](S)(Cl)[C@:1]1([OH:2])CC[O:3]1>>NC(S)(Cl)[C:1](CC[OH:3])=[O:2]
broken C1–O3, O2–H4; formed O3–H4
ΔE = -32 ± 3 kJ/mol, barrier 169 ± 3 kJ/mol

N[C@@](S)(Cl)[C@@:1]1([OH:2])OC[CH2:3]1>>NC(S)(Cl)[C:1](OC[CH3:3])=[O:2]
broken C1–C3, O2–H4; formed C3–H4
ΔE = -76 ± 3 kJ/mol, barrier 336 ± 3 kJ/mol


C#CN1[O:2][CH:3]1N.CN1C=[CH:1]NC1>>C#CN([O-:2])[C@@H:3](N)[C@@H:1]1C=[N+](C)CN1
broken O2–C3; formed C1–C3
ΔE = 2 ± 4 kJ/mol, barrier 143 ± 4 kJ/mol